Computed reactant, transition state and product (electronic energies, gas phase; ±2 kJ/mol)

ClC1OC2=C1CCC2 → O=C1CCC/C1=C\Cl (ring opening)

Start (Å)
Cl 2.049 0.414 2.921
C 0.499 0.247 2.110
O -0.011 1.547 1.625
C -0.078 0.910 0.384
C 0.455 -0.262 0.688
C 0.231 -1.277 -0.385
C -0.209 -0.321 -1.550
C -0.737 1.019 -0.939
H -0.212 -0.171 2.812
H -0.564 -1.979 -0.125
H 1.108 -1.859 -0.664
H 0.665 -0.099 -2.160
H -0.953 -0.788 -2.191
H -1.823 1.028 -0.835
H -0.447 1.886 -1.529

Saddle point (Å), 71 kJ/mol above the start
Cl 2.056 0.008 2.969
C 0.597 0.250 2.099
O 0.002 1.916 1.265
C -0.135 1.010 0.327
C 0.428 -0.146 0.727
C 0.347 -1.238 -0.290
C -0.173 -0.415 -1.518
C -0.817 0.906 -0.999
H -0.240 0.397 2.767
H -0.364 -2.016 -0.003
H 1.293 -1.725 -0.520
H 0.681 -0.159 -2.144
H -0.865 -0.992 -2.126
H -1.896 0.812 -0.862
H -0.633 1.750 -1.661

Product (Å), -198 kJ/mol from the start
Cl 1.909 -1.108 2.698
C 0.938 0.143 2.037
O -0.735 2.212 0.895
C -0.505 1.167 0.333
C 0.340 0.048 0.853
C 0.366 -1.060 -0.155
C -0.049 -0.365 -1.465
C -1.019 0.735 -1.030
H 0.843 1.023 2.656
H -0.366 -1.825 0.118
H 1.338 -1.548 -0.214
H 0.829 0.086 -1.928
H -0.484 -1.058 -2.181
H -2.024 0.328 -0.877
H -1.099 1.581 -1.706

Bond lengths, start to saddle to product (Å; atoms in order): C2–O3 1.48, 1.96, 2.90